Computed reactions, easiest found (gas phase, electronic energies; machine-learned potential, ±0.02 eV)

**C/C=N\C(Br)=C(C)C**

| product | barrier (eV) | reaction energy (eV) | kind |
|---|---|---|---|
| C=C/N=C(/Br)C(C)C | 1.82 | 0.01 | [1,5] hydrogen shift |